Computed activation energies (gas phase, no zero-point energy; machine-learned potential)

C=C(N)[C@H]1[NH:1][C@@H:2]1[OH:3] → C=C(N)C([NH2:1])[CH:2]=[O:3] (rearrangement): broken N1–C2, O3–H4; formed N1–H4; activation energy 44.7 ± 0.5 kcal/mol

NC(=[CH2:1])[C@H:2]1N[C@@H:3]1[OH:4] → N/C([CH3:1])=[CH:2]/N[CH:3]=[O:4] (rearrangement): broken C2–C3, O4–H5; formed C1–H5; activation energy 52.0 ± 0.5 kcal/mol

NC(=[CH2:1])[C@H:2]1[NH:3][C@@H:4]1O → N/C([CH3:1])=[CH:2]/[N:3]=[CH:4]/O (rearrangement): broken C2–C4, N3–H5; formed C1–H5; activation energy 52.9 ± 0.5 kcal/mol

C=C(N)[C@H:1]1N[C@@H:2]1[OH:3] → C=C(N)[CH2:1]N[CH:2]=[O:3] (rearrangement): broken C1–C2, O3–H4; formed C1–H4; activation energy 53.3 ± 0.5 kcal/mol

NC(=[CH2:1])[C@H:2]1[NH:3][C@@H:4]1O → N/C([CH3:1])=[CH:2]/[C:4](O)=[NH:3] (rearrangement): broken C2–N3, C4–H5; formed C1–H5; activation energy 57.4 ± 2.1 kcal/mol

C=C(N)[C@H:1]1N[C@@H:2]1[OH:3] → C=C(N)[C:1]1=[CH:2]N1.[OH2:3] (loss of water): broken C1–H4, C2–O3; formed O3–H4; activation energy 84.5 ± 0.5 kcal/mol


CC1=[CH:4]C[C@H](N)[C@@H:3]1[O:2][CH3:1] → CC1=[CH:3]C(N)C[CH2:4]1.[CH2:1]=[O:2] (loss of formaldehyde): broken C1–H5, O2–C3; formed C4–H5; activation energy 48.6 ± 0.6 kcal/mol

CO[C@@H:1]1C(C)=[CH:2]C[C@@H:3]1N → CO/[CH:1]=C(/C)[C@@H:2]1C[C@@H:3]1N ([1,3] shift of a group): broken C1–C3; formed C2–C3; activation energy 86.2 ± 0.6 kcal/mol

CO[C@@H]1C(C)=C[CH2:1][C@@H:2]1[NH2:3] → COC(/C(C)=C\[CH3:1])[CH:2]=[NH:3] (rearrangement): broken C1–C2, N3–H4; formed C1–H4; activation energy 99.3 ± 0.6 kcal/mol